SCCl with 8 partners: lowest computed barriers found (gas phase, no zero-point energy; reactants and products apart)

| partner | products | barrier (kcal/mol) | reaction energy (kcal/mol) |
|---|---|---|---|
| cyclopentadiene | ClCSC1C=CCC1 | 27.3 ± 0.6 | -21.0 ± 0.6 |
| formonitrile oxide | C=NOSCCl | 28.4 ± 2.0 | -13.8 ± 0.4 |
| isoprene | CC(C)=CCSCCl | 28.6 ± 0.6 | -24.3 ± 0.6 |
| phosphaethene | CPSCCl | 29.5 ± 0.4 | -40.5 ± 0.3 |
| methyl azide | CNSCCl.N#N | 34.9 ± 2.1 | -62.1 ± 0.5 |
| methyl hydroperoxide | CO.O=[SH]CCl | 35.6 ± 0.4 | -34.6 ± 0.4 |
| formic acid | OC(O)SCCl | 36.0 ± 0.4 | 0.6 ± 0.4 |
| silane | [H][H].[SiH3]SCCl | 47.6 ± 0.3 | -8.7 ± 0.3 |